Loss of hydrogen fluoride, calculated reaction energy and barrier (gas phase, electronic energies; products apart; closed-shell steps only; machine-learned potential, ±3 kJ/mol)

reaction energy, barrier in kJ/mol
O=C1CN[C@H](F)O[C@H]1S>>F.O=C1CN=COC1S  32  156
NC1(F)OC/C(=C2/CS2)S1>>F.N=C1OC/C(=C2/CS2)S1  40  158
CC(F)C#CNN>>CC=C=[C-][NH+]=N.F  139  197
CN1CCCC(C)(F)O1>>C=C1CCCN(C)O1.F  99  206
O=NSC1(F)CCCO1>>F.O=NSC1=CCCO1  72  209
CC1=C(O)CC(F)O1>>Cc1occc1O.F  17  211
CCC(F)CC=N>>C/C=C/CC=N.F  57  254
C[C@H]1C[C@](F)(C=S)OC1=O>>CC1CC(=C=S)OC1=O.F  104  273
C=C/C(N)=C(\F)CN>>C=CC(N)=C=CN.F  94  328
FC1=C(OCCl)CNC1>>ClCOC1=C=CNC1.F  164  451